Loss of hydrogen cyanide, calculated (gas phase, electronic energies; products apart; closed-shell steps only; machine-learned potential, ±0.7 kcal/mol)

barrier, reaction energy in kcal/mol
C=C[C@](C=N)(CC)O[C@H](C)O | C#N.C/C=C(/CC)OC(C)O | 43.1 | +4.6
C=NOC[C@H]1C[C@@H]1C | C#N.C[C@H]1C[C@@H]1CO | 59.9 | -24.6
C=NN1C(C)=C1C(C)=O | C#N.CC(=O)C1N=C1C | 21.2 | -40.4
C=C[C@](C=N)(CC)O[C@H](C)O | C#N.C=C[C@H](CC)O[C@H](C)O | 96.9 | +8.0
C=N[Si](C)(C)C(F)Cl | C#N.C[SiH](C)C(F)Cl | 68.9 | +23.6
C=NC(=O)C(C)(CCC)SN | C#N.CCCC(C)(C=O)SN | 81.7 | +10.4